Loss of ethane: 10 computed examples (gas phase, no zero-point energy; products apart; closed-shell steps only; from a machine-learned potential)

(barrier, reaction energy; kJ/mol)
CCC1(O)OCC=CN1S → CC.O=C1OCC=CN1S: 345 ± 3, 23 ± 3
CCC(S)(CN)C(C)(C)[SiH3] → CC.CC(C)([SiH3])C(=S)CN: 311 ± 3, 67 ± 3
CCC(O)/C(C)=C(/N)O → C/C(C=O)=C(\N)O.CC: 312 ± 3, 41 ± 3
CCCCOCC(O)(Cl)CC → CC.CCCCOCC(=O)Cl: 378 ± 3, 51 ± 3
CCC(O)C#CN → CC.NC#CC=O: 383 ± 2, 50 ± 2
CCC(N)(F)CC(C)C → CC.CC(C)/C=C(\N)F: 505 ± 3, 116 ± 3
CC[C@@H](O)[C@](C)(O)[C@@H](C)Br → CC.C[C@@H](Br)[C@@](C)(O)C=O: 395 ± 3, 63 ± 3
CCC1(C)NCOC1=S → CC.Cc1[nH+]coc1[S-]: 300 ± 9, 116 ± 3
CC/C(S)=C\CCS → CC.S=C=CCCS: 330 ± 2, 98 ± 2
CCC(N)(F)CC(C)C → CC.CC(C)CC(=N)F: 432 ± 3, 69 ± 3